Isomers, calculated energies in kcal/mol (electronic energies, gas phase; best shapes found; from a machine-learned potential)

isomer,energy
O=CCC1(O)CCO1,0.0
O=C(CCO)C1CO1,8.8 ± 0.3
O[C@]1([C@H]2CO2)CCO1,22.5 ± 0.3

isomer,energy
O=C=C(C=O)CO,0.0
C#CC(=O)OCO,15.8 ± 0.3
O=C=C=COCO,24.9 ± 0.3
O=CC#COCO,41.6 ± 0.3

isomer,energy
C[C@H]1C[C@](C)(F)C=CN1,0.0
C/C=N/C=C\C(C)(C)F,17.7 ± 0.6
C=CCC(C)(F)/C=C\N,20.4 ± 0.6

isomer,energy
C[C@H]1C[C@](C)(Cl)CCP1C,0.0
CC1=CC(C)[PH](C)(Cl)CC1,17.5 ± 0.7
C=CP(C)CCC(C)(C)Cl,22.4 ± 0.7
C/C=C/C(C)(Cl)CCPC,26.9 ± 0.7

isomer,energy
C/C=C(\N)C/C(S)=N/C,0.0
C/C=C(\N)CC(=S)CN,2.4 ± 0.6
CC[C@]1(N)C[C@@]2(CN2)S1,15.8 ± 0.6
C/C=C(\N)CC1(S)CN1,17.2 ± 0.6

isomer,energy
CC1(C)SC1(N)F,0.0
C=C(C)C(N)(F)S,2.5 ± 0.5
C/C(CF)=C(\N)S,5.9 ± 0.5
C=C(C)C([NH3+])(F)[S-],25.0 ± 0.5